Calculated relative energies of isomers, kcal/mol (electronic energies, gas phase; best shapes found; from a machine-learned potential, ±0.9 kcal/mol)

isomer,energy
C[BH-](C)O[P+](O)(O)OCC(F)(F)F,0.0
CBOP(C)(O)(O)OCC(F)(F)F,4.4
CB(C)O[PH](O)(O)OCC(F)(F)F,4.7